Lowest calculated barriers found (electronic energies, gas phase; products apart; ±0.6 kcal/mol)

C=N[C@@]1(F)COC[C@H]1C

| product | barrier (kcal/mol) | reaction energy (kcal/mol) | kind |
|---|---|---|---|
| C=CCOC/C(F)=N/C | 53.0 | +17.2 |  |
| C=CCOC/C(F)=N\C | 53.9 | +20.5 |  |
| C=NC1=C(C)COC1.F | 64.5 | +15.6 | loss of hydrogen fluoride |
| C=NC1=COCC1C.F | 70.9 | +15.1 | loss of hydrogen fluoride |
| C=NC(F)(CO)C(=C)C | 84.0 | +7.2 |  |
| F[C@]12COC[C@H]1CCN2 | 91.5 | -13.9 |  |